Calculated reactions, lowest barriers found (gas phase, no zero-point energy; relative to separate molecules; ±1.5 kJ/mol)

Reactant: C#CSC.S
Product: CS[C]CS
Barrier: 160 kJ/mol
Reaction energy: 36 kJ/mol

Reactant: C#CSC.S
Product: C=C(S)SC
Barrier: 162 kJ/mol
Reaction energy: -151 kJ/mol

* * *

Reactant: C#CC#N.S
Product: N=C=C=CS
Barrier: 183 kJ/mol
Reaction energy: -3 kJ/mol

Reactant: C#CC#N.S
Product: C=C(S)C#N
Barrier: 218 kJ/mol
Reaction energy: -145 kJ/mol

Reactant: C#CC#N.S
Product: C#CC(=N)S
Barrier: 219 kJ/mol
Reaction energy: -27 kJ/mol